Easiest reactions found, calculated (gas phase, no zero-point energy; relative to the pair in contact; products in contact; closed-shell steps only; machine-learned potential)

Start: N#Cc1ccc(CBr)cc1.O=[N+]=O
- N#CC1=C[C@@H]2O[N+](=O)[C@H]1C=C2CBr: barrier 11.8 ± 0.9 kcal/mol, ΔE = 1.2 ± 0.9 kcal/mol  ([4+2] cycloaddition)
- N#C[C@]12C=C[C@](CBr)(C=C1)O[N+]2=O: barrier 14.8 ± 0.9 kcal/mol, ΔE = 9.3 ± 0.9 kcal/mol  ([4+2] cycloaddition)

Start: CBr.O=[N+]=O
- O=[NH+][O-].[CH2+]Br: barrier 29.9 ± 0.4 kcal/mol, ΔE = 8.0 ± 0.4 kcal/mol  (hydrogen transfer between molecules)

Start: C=[OH+].FC(F)(F)CBr
- [OH2+]CC(Br)C(F)(F)F: barrier 56.5 ± 0.6 kcal/mol, ΔE = -11.4 ± 0.6 kcal/mol  (addition)